Calculated reaction energies (gas phase, electronic energies; products apart; closed-shell steps only; ±0.6 kcal/mol)

O=C=C1NCOCO1
1. C1=NCOCO1.[C-]#[O+]; ΔE = -23.5 kcal/mol  (loss of carbon monoxide)
2. C=NC(=C=O)OCO; ΔE = +9.9 kcal/mol
3. O=C=C=NCOCO; ΔE = +21.8 kcal/mol
4. O=COCNC#CO; ΔE = +7.9 kcal/mol

O=C=C(F)[C@@]12C[C@@H]1N2
1. C=CNC1=C(F)C1=O; ΔE = -29.7 kcal/mol
2. C=C(C=N)C(F)=C=O; ΔE = -48.5 kcal/mol
3. O=C/C(F)=C1/CC=N1; ΔE = -42.8 kcal/mol
4. C=CC(=N)C(F)=C=O; ΔE = -45.4 kcal/mol